Lowest calculated barriers found (gas phase, electronic energies; relative to separate molecules; products in contact; from a machine-learned potential)

Start: C1=C(C2CC2)C1.O

| product | reaction energy (kcal/mol) | barrier (kcal/mol) |
|---|---|---|
| OC1(C2CC2)CC1 | -34.8 ± 0.3 | 45.8 ± 0.3 |
| O[C@@H]1C[C@H]1C1CC1 | -32.8 ± 0.3 | 50.9 ± 0.3 |

Start: C=P(C)(C)C.CC#CC1=CC1

| product | reaction energy (kcal/mol) | barrier (kcal/mol) |
|---|---|---|
| CC1=C(C2=CC2)CP1(C)(C)C | -26.1 ± 0.8 | 26.3 ± 0.8 |

Start: CC(=O)O/C(CB(O)O)=N\[N+]#N

| product | reaction energy (kcal/mol) | barrier (kcal/mol) |
|---|---|---|
| CC#[O+].N#N.O=C=NCB(O)O | -43.5 ± 0.8 | 21.1 ± 0.9 |
| CC(=[OH+])O/C(=C/B(O)O)N=[N+]=[N-] | 13.3 ± 0.8 | 29.3 ± 0.8 |
| CC(=[OH+])OB(O)CC(=O)N=[N+]=[N-] | -3.5 ± 0.8 | 44.4 ± 0.8 |